Computed reactant, transition state and product (gas phase, electronic energies; ±0.6 kcal/mol)

C=C=NC(C)(CBr)N=C → C/C(CBr)=N\CCC#N ([3,3] sigmatropic shift)

Start (Å)
C -0.52 0.81 -2.86
C 0.18 0.66 -1.76
N 0.90 0.54 -0.79
C 0.39 0.10 0.52
C 0.68 -1.39 0.67
C 1.08 0.93 1.60
Br 3.00 0.72 1.65
N -1.02 0.48 0.67
C -1.92 -0.29 0.20
H -0.95 1.77 -3.10
H -0.65 -0.02 -3.54
H 1.75 -1.56 0.59
H 0.19 -1.96 -0.12
H 0.33 -1.74 1.64
H 0.88 1.98 1.42
H 0.70 0.64 2.58
H -1.73 -1.26 -0.27
H -2.95 0.03 0.27

Saddle point (Å), 16.2 kcal/mol above the start
C -0.97 0.53 -2.29
C 0.28 0.63 -1.77
N 1.13 0.66 -0.93
C 0.39 0.10 0.63
C 0.76 -1.36 0.60
C 1.10 0.95 1.66
Br 3.01 0.67 1.79
N -0.90 0.52 0.53
C -1.70 -0.10 -0.31
H -1.50 1.45 -2.48
H -1.19 -0.31 -2.93
H 1.83 -1.48 0.47
H 0.26 -1.89 -0.20
H 0.47 -1.81 1.56
H 0.94 2.00 1.43
H 0.69 0.73 2.64
H -1.56 -1.14 -0.60
H -2.71 0.28 -0.41

Product (Å), -35.3 kcal/mol from the start
C -0.57 0.76 -2.16
C 0.85 0.43 -2.20
N 1.97 0.12 -2.21
C -0.03 -0.00 1.01
C 0.50 -1.40 0.80
C 0.40 0.71 2.26
Br 2.33 0.99 2.22
N -0.81 0.65 0.25
C -1.27 0.06 -1.00
H -0.68 1.84 -2.06
H -1.02 0.46 -3.11
H 1.25 -1.40 0.02
H -0.29 -2.09 0.52
H 0.97 -1.76 1.71
H -0.06 1.68 2.32
H 0.22 0.12 3.15
H -1.11 -1.01 -1.07
H -2.34 0.26 -1.08

Bond lengths, start to saddle to product (Å; atoms in order): N3–C4 1.47, 1.81, 3.79; C1–C9 3.55, 2.20, 1.53


C1=CP2CN2C1 → C=[N+]1CC=C[P-]1 (ring opening)

Start (Å)
C 1.22 -0.06 0.43
C 0.68 -1.28 0.48
P -0.73 -1.44 -0.67
C -1.65 -0.02 0.03
N -0.69 0.31 -1.02
C 0.56 0.90 -0.52
H 2.07 0.24 1.03
H 1.06 -2.10 1.08
H -2.68 0.13 -0.26
H -1.40 0.25 1.05
H 1.22 1.09 -1.38
H 0.34 1.86 -0.05

Saddle point (Å), 41.5 kcal/mol above the start
C 1.40 -0.25 0.41
C 0.88 -1.50 0.41
P -0.66 -1.61 -0.45
C -1.88 0.59 -0.22
N -0.67 0.10 -0.75
C 0.55 0.77 -0.27
H 2.35 0.01 0.84
H 1.39 -2.35 0.85
H -2.80 0.30 -0.72
H -1.91 1.00 0.78
H 1.08 1.24 -1.10
H 0.27 1.58 0.42

Product (Å), 10.5 kcal/mol from the start
C 1.40 -0.37 0.63
C 0.96 -1.61 0.39
P -0.67 -1.72 -0.33
C -1.78 0.75 -0.75
N -0.77 0.00 -0.33
C 0.42 0.69 0.23
H 2.35 -0.11 1.06
H 1.54 -2.50 0.62
H -2.65 0.27 -1.16
H -1.71 1.82 -0.68
H 0.82 1.35 -0.54
H 0.11 1.30 1.07

Bond lengths, start to saddle to product (Å; atoms in order): P3–C4 1.83, 2.53, 2.74


COC(F)SCC(=N)S → COC(F)SCC(N)=S ([1,3] hydrogen shift)

Start (Å)
C 1.52 -2.27 -0.80
O 1.27 -1.06 -0.09
C 0.27 -1.19 0.83
F -0.92 -1.47 0.18
S 0.13 0.30 1.83
C 0.16 1.56 0.54
C -1.18 1.89 -0.08
N -2.31 1.36 0.16
S -1.02 3.20 -1.26
H 2.38 -2.08 -1.42
H 0.66 -2.54 -1.42
H 1.73 -3.08 -0.11
H 0.44 -2.02 1.53
H 0.86 1.25 -0.23
H 0.57 2.45 1.01
H -2.20 0.62 0.85
H -2.32 3.21 -1.57

Saddle point (Å), 27.4 kcal/mol above the start
C 1.42 -2.28 -0.81
O 1.20 -1.06 -0.10
C 0.18 -1.15 0.81
F -1.01 -1.37 0.14
S 0.10 0.33 1.82
C 0.31 1.61 0.57
C -0.93 2.02 -0.16
N -2.12 1.52 -0.04
S -1.00 3.27 -1.34
H 2.29 -2.11 -1.44
H 0.56 -2.53 -1.42
H 1.63 -3.09 -0.10
H 0.31 -1.99 1.49
H 1.06 1.28 -0.15
H 0.71 2.48 1.08
H -2.28 0.75 0.60
H -2.41 2.47 -1.00

Product (Å), -12.2 kcal/mol from the start
C 1.39 -2.26 -0.84
O 1.16 -1.03 -0.14
C 0.15 -1.12 0.77
F -1.05 -1.35 0.11
S 0.06 0.36 1.78
C 0.32 1.65 0.53
C -0.87 2.15 -0.26
N -2.04 1.55 -0.03
S -0.66 3.38 -1.34
H 2.25 -2.08 -1.47
H 0.53 -2.52 -1.45
H 1.61 -3.06 -0.13
H 0.27 -1.96 1.46
H 1.09 1.31 -0.16
H 0.74 2.50 1.08
H -2.10 0.77 0.60
H -2.84 1.84 -0.56

Bond lengths, start to saddle to product (Å; atoms in order): S9–H17 1.34, 1.66, 2.77; N8–H17 2.52, 1.38, 1.00